Computed reactions, easiest found (gas phase, no zero-point energy; reactants and products apart; closed-shell steps only)

CCNCCOB(C)C
  CCNC/C=[O+]/[BH-](C)C   Ea = 59.3 ± 0.6 kcal/mol; reaction energy 45.8 ± 0.6 kcal/mol
  C.C=NCCOB(C)C   Ea = 87.7 ± 2.1 kcal/mol; reaction energy 16.8 ± 0.6 kcal/mol
CC1=CC12CN2.CCCSCS
  CC[C@H](SCS)[C@]1(C)C[C@]12CN2   Ea = 79.7 ± 0.9 kcal/mol; reaction energy -44.5 ± 0.8 kcal/mol